Easiest reactions found, calculated (electronic energies, gas phase; relative to separate molecules; from a machine-learned potential, ±0.7 kcal/mol)

{
  "reactant": "C=C=COC(C)=O.CBC",
  "reactions_kcal_mol": [
    {
      "product": "C=CC1OC(C)=[O+][B-]1(C)C",
      "reaction_energy": -60.6,
      "barrier": 3.5
    },
    {
      "product": "C=C(BC)C(C)OC(C)=O",
      "reaction_energy": -43.5,
      "barrier": 18.0
    }
  ]
}

* * *

{
  "reactant": "C#[N+][O-].C=C=CC(C)(C)C",
  "reactions_kcal_mol": [
    {
      "product": "CC(C)(C)/C=C1/CC=NO1",
      "reaction_energy": -58.6,
      "barrier": 19.3,
      "type": "[3+2] cycloaddition"
    },
    {
      "product": "CC(C)(C)/C=C1\\C=NOC1",
      "reaction_energy": -55.9,
      "barrier": 21.4,
      "type": "[3+2] cycloaddition"
    },
    {
      "product": "C=[N+]([O-])CC#CC(C)(C)C",
      "reaction_energy": -19.9,
      "barrier": 41.7,
      "type": "addition"
    },
    {
      "product": "C#CC([N+](=C)[O-])C(C)(C)C",
      "reaction_energy": -16.6,
      "barrier": 43.3,
      "type": "addition"
    }
  ]
}

* * *

{
  "reactant": "C=C=CN.CCO",
  "reactions_kcal_mol": [
    {
      "product": "C=CC(N)OCC",
      "reaction_energy": -31.6,
      "barrier": 37.1,
      "type": "addition"
    },
    {
      "product": "CCO/C(C)=C\\N",
      "reaction_energy": -34.3,
      "barrier": 45.6,
      "type": "addition"
    },
    {
      "product": "CCOC/C=C/N",
      "reaction_energy": -30.1,
      "barrier": 49.3,
      "type": "addition"
    },
    {
      "product": "CCOC/C=C\\N",
      "reaction_energy": -31.9,
      "barrier": 49.9,
      "type": "addition"
    }
  ]
}

* * *

{
  "reactant": "C/C(N)=C(/C)S.C=C(C)OC#N",
  "reactions_kcal_mol": [
    {
      "product": "CC(=S)[C@](C)(N)C[C@@H](C)OC#N",
      "reaction_energy": -22.5,
      "barrier": 25.7,
      "type": "addition"
    },
    {
      "product": "CC(=N)[C@](C)(S)C[C@H](C)OC#N",
      "reaction_energy": -24.9,
      "barrier": 31.4,
      "type": "addition"
    }
  ]
}

* * *

{
  "reactant": "C=C=Cc1ccc(OC)cc1.C=CC=C",
  "reactions_kcal_mol": [
    {
      "product": "C=C[C@H]1CC(=C)C=C2C=CC(OC)=C[C@@H]21",
      "reaction_energy": -30.6,
      "barrier": 20.1,
      "type": "[4+2] cycloaddition"
    }
  ]
}

* * *

{
  "reactant": "CC1(C)C=NCP(=[OH+])=C1[S-]",
  "reactions_kcal_mol": [
    {
      "product": "CC1(C)C([S-])=P2=[O+]C1NC2",
      "reaction_energy": -3.9,
      "barrier": 46.5
    },
    {
      "product": "C=NCC(C)(C)C1=[P+]([O-])S1",
      "reaction_energy": 22.6,
      "barrier": 48.9
    },
    {
      "product": "CC(C)(C=S)/C=N\\C=P\\O",
      "reaction_energy": 28.1,
      "barrier": 49.0
    }
  ]
}